Ring closure (ring of 3): 4 computed examples (electronic energies, gas phase; from a machine-learned potential)

(reaction energy; kJ/mol)
BC(N)(O)C#C>>C#CC1(O)[BH2-][NH2+]1  -63 ± 2
CN(C)C1=C=CC=C1F>>C[N+]1(C)C2=C1[C-](F)C=C2  93 ± 9
CN1SBN1CF>>C[N+]12S[BH-]1N2CF  125 ± 2
CSCCCC=[N+]=[N-]>>CSCCCC1N=N1  29 ± 2